Isomers, calculated energies in kJ/mol (gas phase, electronic energies; best shapes found; ±2 kJ/mol)

isomer,energy
CON1CCNC(O)CC1,0
CON1CCC(NO)CC1,102
C=CC(CCNOC)NO,198

isomer,energy
CNC1COC1=O,0
C=CC(=O)ONC,107
CNOC1=CCO1,286